Isomers, calculated energies in kJ/mol (gas phase, no zero-point energy; best shapes found; ±3 kJ/mol)

CN(C=O)[C@H](SN)[C@](C)(N)S < CN1[C@@H](O)S[C@@](C)(N)[C@H]1SN < CN[C@H](SN)[C@](C)(N)SC=O < CC(=N)[C@@H](SN)N(C)[C@@H](O)S
0, 12, 35, 92

C[BH-](C)/[O+]=C/CC(C)=O < C=C(O)C/C=[O+]/[BH-](C)C < C[BH-](C)[OH+]C1C=C(C)O1
0, 41, 122

C=C1CC[C@@H](C)C(=O)[C@@H]1CN < C=C1CCO/C(=C\C)C1CN < C=C1CCO[C@@]2(CC)NC[C@@H]12 < C[C@@H]1C[C@]23CCO[C@]12[C@@H]3CN < C[C@@H]1C[C@]23CCO[C@]12[C@H]3CN
0, 88, 100, 207, 212

C/C=N/C(N)(CS)C(N)N < C=NC(N)(CSC)C(N)N < [CH2-][NH+]1CSCC1(N)C(N)N
0, 30, 220

CN/C(C=O)=C(/C)C(N)=O < C/N=C(C=O)/C=C(\N)OC < CNC(=C=C(N)OC)C=O < C[NH2+]C(=C=C([NH-])OC)C=O < C/N=C1\C(=C(\N)OC)C1O
0, 143, 190, 283, 304

CCO[C@@H]1NCOC(=P)[C@H]1C < CCOC1NCOC(P)=C1C < C=N[C@@H](OCC)[C@H](C)C(=O)P < CCO/C=C(\C)C(P)OC=N < CCOC(NCO)C(C)=C=P
0, 6, 24, 44, 94

C=C(F)N1CC(C)O/C1=C/F < CC(O)C[N+]1=C(F)CC(F)=[C-]1 < C=C(F)N(C#CF)CC(C)O
0, 157, 190

COC(=O)CCNN < COC1(O)CCNN1 < COC1(O)CCN1N < CO/C(O)=C/CNN
0, 34, 98, 112

OC1C#COC[SiH2]O1 < O=C(O)C#COC[SiH3] < OC(=C=C1CO1)O[SiH3] < OC(O)=C=C1OC1[SiH3]
0, 22, 33, 127

CCC(N)(CO)C(N)=O < CCC(N)(CO)C(=N)O < CC[C@@]1(CO)N[C@@]1(N)O
0, 68, 163